Addition, calculated reaction energy (gas phase, no zero-point energy; relative to separate molecules; closed-shell steps only; ±0.9 kcal/mol)

(reaction energy; kcal/mol)
Br.C#CCC1=CC(=O)C=CC1=O → C#CCC1=CC(=O)C(Br)CC1=O: -14.5
C=C(C)C1=CC(=O)C=CC1=O.NN → C=C(C)C1(NN)CC(=O)C=CC1=O: -13.5
O=C1C=CC(=O)C(C(=O)O)=C1.[SiH4] → O=C1C=CC(=O)C([SiH3])C1=C(O)O: -21.8
CN.O=C1C=CC(=O)C(B(O)O)=C1 → CNC1C=C(O)C=C(B(O)O)C1=O: -8.2
CBC.O=C1C=CC(=O)C(Cl)=C1 → CB(C)OC1=CCC(=O)C(Cl)=C1: -52.2
O=C1C=CC(=O)C(B(O)O)=C1.[SiH4] → O=C1C=C(B(O)O)C(=O)C([SiH3])C1: -26.2